Computed activation energies (gas phase, electronic energies; relative to separate molecules; closed-shell steps only; from a machine-learned potential, ±0.8 kcal/mol)

reactant: CC1NN1[CH:2]=[CH2:1].CN(C)C(F)[OH:3]
product: C[C@@H]1NN1[CH2:2][CH2:1][O:3][C@@H](F)N(C)C
bonds: broken O3-H4; formed C1-O3, C2-H4
barrier: 57.2 kcal/mol